Calculated reactions, lowest barriers found (electronic energies, gas phase; products apart; closed-shell steps only; from a machine-learned potential)

reaction, barrier, reaction energy (kJ/mol)
CC(C)(C)C(O)/C=C/S(C)(=O)=O -> C=C(C)C.CS(=O)(=O)C/C=C/O | 241 ± 4 | +82 ± 4
CC(C)(C)C(O)/C=C/S(C)(=O)=O -> CC(C)(C)[C@H](O)C[C@@H]1CS1(=O)=O | 361 ± 9 | +72 ± 4
CC(C)(C)C(O)/C=C/S(C)(=O)=O -> C=CS(C)(=O)=O.CC(C)(C)C=O | 385 ± 4 | +67 ± 4